Isomers, calculated energies in kJ/mol (gas phase, electronic energies; best shapes found)

isomer,energy
C=C1[C@@H](N)C(N)=C[C@@H](C)[C@H]1C,0
C/C=C(\C)[C@@H]1N[C@H](C)C=C1N,23 ± 3
CC=C=C(N)C(N)/C(C)=C/C,137 ± 3
CC#C[C@@]1(N)[C@@H](N)[C@@]1(C)CC,169 ± 3

---

isomer,energy
C=C1N=C(C)N=C1C,0
C=C1N=C(C)C(C)=N1,1 ± 2
C=c1nc(C)c(=C)[nH]1,22 ± 2
C=c1[n-]c(=C)c(C)[nH+]1,131 ± 9
C=C=NC1(C)CC1=N,261 ± 2
C=C=C(C)/N=C1/CN1,298 ± 2